Easiest reactions found, calculated (gas phase, electronic energies; reactants and products apart; machine-learned potential)

product, reaction energy, barrier (eV)

Start: BO[C@@](O)(Br)[C@H](Cl)OC
BBr.COC(Cl)C(=O)O	0.39 ± 0.03	0.63 ± 0.03
BOC(=O)C(Cl)OC.Br	0.16 ± 0.03	1.34 ± 0.03
BO.COC(Cl)C(=O)Br	0.20 ± 0.03	2.05 ± 0.03
BO.CO/C(Cl)=C(\O)Br	0.98 ± 0.03	3.20 ± 0.03
BOC(O)(Br)C=O.CCl	0.26 ± 0.03	3.26 ± 0.03

Start: CC(C)=C(N)N(O)[SiH3]
CC(C)=C(N)N[SiH2]O	-3.67 ± 0.02	1.11 ± 0.03
C=C(C)/C(N)=N/[SiH3].O	-1.56 ± 0.02	1.61 ± 0.09

Start: C=C(F)/C=N\C.NC(CF)NS
C/N=C\[C@@](C)(F)SN[C@H](N)CF	-1.05 ± 0.04	1.27 ± 0.09
C/N=C\[C@@](C)(F)N[C@H](CF)NS	-0.88 ± 0.04	2.42 ± 0.04
C/N=C\[C@@H](F)CSN[C@@H](N)CF	-0.89 ± 0.04	2.80 ± 0.04